Calculated reaction path (gas phase, no zero-point energy; from a machine-learned potential, ±0.6 kcal/mol)

C=C(C)N=O → CC1=NOC1 (ring closure (ring of 4))

10
reactant, positions in Å
C -1.27 0.27 -0.35
C -0.04 -0.19 -0.12
C 1.00 0.42 0.75
N 0.45 -1.39 -0.79
O -0.38 -2.00 -1.43
H -1.93 -0.26 -1.02
H -1.63 1.17 0.13
H 1.88 0.69 0.16
H 0.62 1.31 1.25
H 1.33 -0.29 1.51

10
transition state, 33.0 kcal/mol above the reactant
C -1.16 0.16 -0.58
C 0.08 -0.30 -0.04
C 1.07 0.45 0.77
N 0.21 -1.54 -0.47
O -1.01 -1.88 -0.82
H -1.32 0.05 -1.65
H -1.80 0.88 -0.08
H 1.64 1.16 0.17
H 0.56 1.01 1.55
H 1.77 -0.24 1.24

10
product, -5.2 kcal/mol relative to the reactant
C -1.20 -0.12 -0.63
C 0.12 -0.31 0.04
C 1.16 0.52 0.68
N 0.11 -1.59 -0.14
O -1.18 -1.56 -0.81
H -1.21 0.41 -1.58
H -2.03 0.19 0.01
H 1.61 1.21 -0.04
H 0.73 1.12 1.49
H 1.93 -0.12 1.09

Changing bonds at start, saddle and product (Å; atoms numbered as listed): C1–O5 2.67, 2.06, 1.45


C=NCC(C)(O)CCC → C=NC.CCCC(C)=O

24
reactant, positions in Å
C -1.57 0.63 3.36
N -1.12 1.09 2.27
C 0.00 0.38 1.68
C -0.30 0.04 0.21
C -0.43 1.32 -0.61
O -1.53 -0.69 0.15
C 0.77 -0.91 -0.30
C 0.66 -1.30 -1.78
C 1.49 -0.43 -2.71
H -2.41 1.12 3.84
H -1.15 -0.25 3.86
H 0.87 1.04 1.71
H 0.23 -0.54 2.22
H -0.75 1.08 -1.62
H 0.52 1.85 -0.66
H -1.16 1.98 -0.15
H -2.22 -0.11 0.49
H 1.75 -0.47 -0.11
H 0.70 -1.81 0.32
H -0.39 -1.28 -2.07
H 0.98 -2.34 -1.89
H 1.40 -0.77 -3.75
H 2.54 -0.48 -2.44
H 1.19 0.61 -2.68

24
transition state, 48.7 kcal/mol above the reactant
C -1.80 0.41 2.64
N -0.72 1.19 2.40
C 0.36 0.56 2.00
C -0.29 0.16 0.09
C -0.18 1.54 -0.53
O -1.49 -0.30 0.25
C 0.77 -0.89 -0.23
C 0.62 -1.50 -1.63
C 1.06 -0.61 -2.78
H -2.70 0.92 2.97
H -1.65 -0.59 3.06
H 1.24 1.15 1.80
H 0.52 -0.49 2.27
H -0.62 1.51 -1.53
H 0.86 1.86 -0.62
H -0.74 2.25 0.07
H -1.93 0.08 1.36
H 1.76 -0.46 -0.12
H 0.66 -1.69 0.50
H -0.42 -1.81 -1.76
H 1.22 -2.41 -1.64
H 1.05 -1.16 -3.71
H 2.08 -0.24 -2.62
H 0.42 0.26 -2.90

24
product, +6.4 kcal/mol relative to the reactant
C -1.92 -0.21 2.40
N -0.47 -0.08 2.39
C 0.15 -0.50 3.42
C -0.36 0.46 -0.66
C -0.32 1.92 -0.30
O -1.40 -0.13 -0.87
C 0.98 -0.25 -0.76
C 1.05 -1.19 -1.96
C 1.06 -0.42 -3.28
H -2.36 0.78 2.32
H -2.29 -0.71 3.31
H 1.23 -0.40 3.45
H -0.35 -0.93 4.29
H -1.33 2.32 -0.23
H 0.25 2.46 -1.05
H 0.20 2.03 0.65
H -2.22 -0.77 1.52
H 1.79 0.48 -0.81
H 1.10 -0.80 0.18
H 0.19 -1.87 -1.94
H 1.95 -1.80 -1.89
H 1.17 -1.08 -4.13
H 1.87 0.31 -3.29
H 0.12 0.13 -3.41

Changing bonds at start, saddle and product (Å; atoms numbered as listed): C3–C4 1.53, 2.06, 4.22; O6–H17 0.96, 1.26, 2.61; C1–H17 3.04, 1.33, 1.09


O[C@@H]1OC[C@H](CS)O1 → O=COCC(O)CS

16
reactant, positions in Å
O 0.71 -0.92 -2.10
C -0.60 -0.62 -1.71
O -0.75 0.75 -1.74
C -0.20 1.21 -0.51
C -0.48 0.06 0.47
C 0.71 -0.32 1.32
S 1.22 1.03 2.41
O -0.84 -1.03 -0.39
H 0.83 -1.87 -1.99
H -1.34 -1.09 -2.36
H -0.70 2.14 -0.24
H 0.87 1.39 -0.61
H -1.34 0.27 1.10
H 1.57 -0.53 0.68
H 0.50 -1.21 1.90
H 0.11 1.05 3.15

16
transition state, 40.3 kcal/mol above the reactant
O 0.45 -0.94 -2.36
C -0.72 -0.47 -2.03
O -0.90 0.81 -1.66
C -0.04 1.09 -0.56
C -0.34 -0.07 0.41
C 0.79 -0.34 1.39
S 1.14 1.08 2.46
O -0.55 -1.21 -0.42
H 0.39 -1.36 -1.19
H -1.62 -0.88 -2.49
H -0.32 2.06 -0.17
H 1.00 1.09 -0.87
H -1.27 0.13 0.94
H 1.71 -0.53 0.84
H 0.57 -1.22 1.99
H -0.02 1.04 3.13

16
product, -5.8 kcal/mol relative to the reactant
O -0.50 -1.10 -2.55
C -0.97 0.01 -2.50
O -0.67 0.94 -1.60
C 0.38 0.64 -0.66
C -0.03 -0.33 0.43
C 0.78 -0.09 1.70
S 0.40 1.47 2.54
O 0.20 -1.68 0.09
H 0.00 -1.79 -0.85
H -1.72 0.39 -3.19
H 0.62 1.60 -0.23
H 1.24 0.24 -1.20
H -1.09 -0.16 0.65
H 1.84 -0.05 1.46
H 0.62 -0.92 2.38
H -0.83 1.14 2.94

Changing bonds at start, saddle and product (Å; atoms numbered as listed): O1–H9 0.96, 1.24, 1.91; C2–O8 1.40, 1.78, 3.31; O8–H9 2.46, 1.23, 0.97